Easiest reactions found, calculated (gas phase, electronic energies; reactants and products apart; closed-shell steps only; machine-learned potential)

# C=C(CC)NC(O)(F)CC

| product | barrier (kcal/mol) | reaction energy (kcal/mol) |
|---|---|---|
| C=C(CC)NC(=O)CC.F | 25.3 ± 0.7 | -1.8 ± 0.7 |
| C=C(CC)/N=C(\O)CC.F | 31.7 ± 0.7 | 8.5 ± 0.7 |
| CC/C(C)=N\C(O)(F)CC | 65.0 ± 0.7 | -1.3 ± 0.7 |
| C=C(CC)NC(=O)F.CC | 84.6 ± 0.7 | -1.4 ± 0.7 |
| C=C(CC)/N=C(\O)F.CC | 102.1 ± 0.7 | 17.5 ± 0.7 |

---

# C=C=C(Cl)N=O.CCSNS

| product | barrier (kcal/mol) | reaction energy (kcal/mol) |
|---|---|---|
| C=C(/C(Cl)=N\O)C(C)SNS | 8.9 ± 1.0 | -75.8 ± 0.9 |

---

# BN1[SiH2]CC=C1OC#CC

| product | barrier (kcal/mol) | reaction energy (kcal/mol) |
|---|---|---|
| BN1[SiH2]CC(C#CC)C1=O | 62.6 ± 0.7 | -36.7 ± 0.7 |

---

# CN/C=C/C(C)=O

| product | barrier (kcal/mol) | reaction energy (kcal/mol) |
|---|---|---|
| C/N=C/CC(C)=O | 60.4 ± 0.5 | 4.3 ± 0.5 |
| C=C(O)/C=C/NC | 64.8 ± 0.5 | 15.7 ± 0.5 |
| CNC=C=C(C)O | 65.5 ± 0.5 | 31.2 ± 0.5 |
| C=C1CC(NC)O1 | 79.5 ± 0.5 | 24.5 ± 0.5 |

---

# CSC1=NCC(C)=C1F

| product | barrier (kcal/mol) | reaction energy (kcal/mol) |
|---|---|---|
| CSC1=C(F)C(C)C=N1 | 36.3 ± 0.6 | 11.1 ± 0.6 |
| CSc1[nH]cc(C)c1F | 40.8 ± 0.6 | -6.2 ± 0.6 |
| CC1=C(F)C(=S)N(C)C1 | 64.3 ± 0.6 | -6.4 ± 0.6 |

---

# CCCCCCC(C)OC

| product | barrier (kcal/mol) | reaction energy (kcal/mol) |
|---|---|---|
| C/C=C/CCCCC.CO | 71.5 ± 0.4 | 16.1 ± 0.4 |
| C.CCC[C@@H]1CC[C@@H](C)O1 | 103.3 ± 2.0 | -3.8 ± 0.4 |
| C.CCCC[C@@H]1C[C@H]1OC | 105.8 ± 2.0 | 27.6 ± 0.4 |

---

# CN/C(O)=C\O.S=C1C2=C(B2)ON1Cl

| product | barrier (kcal/mol) | reaction energy (kcal/mol) |
|---|---|---|
| C/[NH+]=C(\O)[C@@H](O)[C@@]1([S-])C2=C(B2)ON1Cl | -1.8 ± 1.0 | -20.0 ± 1.0 |
| C/[NH+]=C(\O)[C@@H](O)[C@]12[BH-]=C1C(=S)N(Cl)O2 | 3.1 ± 1.0 | -16.0 ± 1.0 |
| CN/C(O)=C\OC1=CC(=S)N(Cl)OB1 | 48.8 ± 1.0 | -83.4 ± 1.0 |

---

# CC1C(=O)SN=C1SO

| product | barrier (kcal/mol) | reaction energy (kcal/mol) |
|---|---|---|
| Cc1c(SO)n[sH+]c1[O-] | 53.7 ± 0.6 | 29.5 ± 0.6 |
| CC1=C([O-])[S+]=NC1SO | 55.2 ± 0.7 | 44.1 ± 2.1 |
| CC1C(S[O-])=N[S+]=C1O | 78.3 ± 2.2 | 39.6 ± 0.6 |

---

# CC(=N)OC1CC1

| product | barrier (kcal/mol) | reaction energy (kcal/mol) |
|---|---|---|
| CC#N.CCC=O | 50.4 ± 0.6 | -10.4 ± 0.5 |
| C=CCNC(C)=O | 62.3 ± 0.5 | -23.1 ± 0.5 |
| CC#N.OC1CC1 | 64.0 ± 0.5 | 9.9 ± 0.5 |
| C1=CC1.CC(N)=O | 69.4 ± 0.6 | 28.8 ± 0.5 |
| C=C(N)OC1CC1 | 70.2 ± 0.5 | 11.0 ± 0.5 |
| C=CCOC(C)=N | 74.8 ± 0.6 | -7.1 ± 0.5 |
| CC(=N)CCC=O | 78.1 ± 0.5 | -16.2 ± 0.5 |
| C1=CC1.CC(=N)O | 87.6 ± 0.5 | 39.4 ± 0.5 |

---

# C/C=C(CC)/N=N/C

| product | barrier (kcal/mol) | reaction energy (kcal/mol) |
|---|---|---|
| CCC1=NN(C)C1C | 37.1 ± 0.6 | 6.4 ± 0.6 |
| C=NN=C(CC)CC | 62.0 ± 2.1 | -5.4 ± 0.6 |
| C=NN/C(=C/C)CC | 65.7 ± 0.6 | 3.2 ± 0.6 |
| CCC1(/N=N/C)CC1 | 79.6 ± 2.1 | 8.6 ± 0.6 |
| C.C=CC(=C)/N=N/C | 83.7 ± 2.1 | 23.7 ± 0.6 |

---

# C=CONC(CC)(CC)CC

| product | barrier (kcal/mol) | reaction energy (kcal/mol) |
|---|---|---|
| C=CON=C(CC)CC.CC | 94.9 ± 0.8 | 6.5 ± 0.8 |

---

# CCC(F)(CS)N=S

| product | barrier (kcal/mol) | reaction energy (kcal/mol) |
|---|---|---|
| CCC1(F)CSSN1 | 24.6 ± 2.1 | -33.1 ± 2.1 |
| C=C.F/C(CS)=N\S | 39.6 ± 2.1 | 8.6 ± 2.1 |
| CC/C(F)=N/SCS | 45.8 ± 2.1 | -20.4 ± 2.1 |